Computed activation energies (gas phase, electronic energies; from a machine-learned potential, ±4 kJ/mol)

CC/C=N/OC(=O)C[Si](C)(C)C
1. CCC#N.C[Si](C)(C)CC(=O)O; barrier 148 kJ/mol